Hydrogen transfer between molecules, calculated barrier and reaction energy (gas phase, no zero-point energy; relative to the pair in contact; products in contact; from a machine-learned potential)

barrier, reaction energy in kcal/mol
C[O-].N#CC1CC1 | CO.N#CC1[CH-]C1 | 12.9 ± 0.5 | 12.2 ± 0.5
CC(=O)[O-].N#CCCl | CC(=O)O.N#C[CH-]Cl | 6.7 ± 0.6 | 6.2 ± 0.6
CS(=O)C#N.C[O-] | C=S([O-])C#N.CO | 5.9 ± 0.5 | -7.3 ± 0.5
C[O-].N#CCc1ccccc1 | CO.N#CCc1[c-]cccc1 | 12.2 ± 0.8 | 11.2 ± 0.8
CC(=O)C#N.O=N[O-] | C=C([O-])C#N.O=NO | 12.0 ± 0.6 | 8.6 ± 0.6
N#CC1CC1.[CH2-]C#N | CC#N.N#CC1[CH-]C1 | 21.5 ± 0.6 | 19.4 ± 0.6
C#CC#N.[C-]#N | C#N.[C-]#CC#N | 4.5 ± 0.4 | -0.1 ± 0.4
N#Cc1cccs1.[C-]#N | C#N.N#Cc1[c-]ccs1 | 20.7 ± 0.6 | 20.3 ± 0.6
C#N.C[S-] | CS.[C-]#N | 4.6 ± 0.3 | 3.9 ± 0.3